Isomers by computed energy, eV (electronic energies, gas phase; best shapes found; machine-learned potential)

| isomer | energy |
|---|---|
| O=CCC/C=C/c1ccc(Cl)cc1 | 0.00 |
| Clc1ccc([C@H]2O[C@@H]3C[C@H]2C3)cc1 | 0.63 ± 0.04 |
| C=COC(C=C)c1ccc(Cl)cc1 | 0.87 ± 0.04 |
| C=CO/C(C=C)=C1\C=CC(Cl)=CC1 | 1.91 ± 0.04 |
| C=C[C@H]1O[C@@H]2C[C@@H]3C=C1[C@H]2C=C3Cl | 2.20 ± 0.04 |
| C=C[C-](/[O+]=C\C)c1ccc(Cl)cc1 | 2.42 ± 0.10 |
| C=C[C@H]1O[C@@H]2C[C@H]3C=C(Cl)[C@@H]2C=C13 | 3.52 ± 0.04 |

| isomer | energy |
|---|---|
| NC(=O)CCC(O)CO | 0.00 |
| N[C@]1(O)CC[C@@H](O)CO1 | 0.32 ± 0.03 |
| N=C(O)CCC(O)CO | 0.58 ± 0.03 |
| N/C(O)=C/CC(O)CO | 1.09 ± 0.03 |

| isomer | energy |
|---|---|
| CC/C(O)=N\CF | 0.00 |
| C=NC(O)(F)CC | 0.14 ± 0.02 |
| CC/C(F)=N\CO | 0.32 ± 0.02 |

| isomer | energy |
|---|---|
| CC1[BH2-]C=[NH+][SiH2]1 | 0.00 |
| B[C@H]1N[SiH2][C@@H]1C | 0.79 ± 0.02 |
| B/C=N\[SiH2]CC | 0.97 ± 0.02 |
| B[C@@H](C)[Si@H]1CN1 | 1.15 ± 0.02 |